Calculated reaction energies (gas phase, electronic energies; from a machine-learned potential, ±2 kJ/mol)

reaction, reaction energy (kJ/mol)
C=CC1(C=S)CC1=S>>C=CC1=CSC(=S)C1,-198
C=CC1(C=S)CC1=S>>C=C/C(C=C=S)=C/S,-76
C=CC1(C=S)CC1=S>>C=CC1=CSCC1=S,-190
C=CC1(C=S)CC1=S>>C=CC(=C=S)CC=S,-64